Isomers by computed energy, eV (gas phase, no zero-point energy; best shapes found; ±0.03 eV)

isomer,energy
NCCC1SCON=C1CO,0.00
CS[C@@]1(/C(CO)=N/O)C[C@H]1N,0.43
CO/N=C(/CO)C(=S)CCN,0.43
CS/C(CCN)=C(/CO)N=O,0.75
CSC(=C/C[NH3+])/C(CO)=N/[O-],2.43

---

isomer,energy
COCCCC=N,0.00
C/N=C/CCOC,0.16
COCCC1CN1,0.70
[CH2-]/[NH+]=C/CCOC,1.60